Isomers by computed energy, kJ/mol (gas phase, no zero-point energy; best shapes found; ±3 kJ/mol)

N#CCC1C=CCCC1 < C=CCC(C=C)CC#N < C=C=NC1C=CCCC1
0, 99, 129

C=C(C(=O)CBr)N(C)C < CN(C)C1(CBr)CC1=O < C=C([O-])C(CBr)=[N+](C)C
0, 104, 111

OC=C=C=C(Cl)Br < O[C@@H]1C2=C(Br)[C@]21Cl < O[C@@H]1C2=C(Cl)[C@@]21Br < O[C@H]1C2=C1[C@@]2(Cl)Br
0, 119, 134, 203

C/C(C#N)=C/S < CC(C#N)C=S < CC(=C=N)C=S
0, 26, 85

C/C=C/C(Cl)C(C)(F)F < C=C(C(C)Cl)C(C)(F)F < C=CCC(Cl)C(C)(F)F < CC(F)(F)[C@]1(C)C[C@@H]1Cl < C[C@@H]1C[C@]1(Cl)C(C)(F)F < C/C(F)=C(/Cl)C(C)CF
0, 3, 7, 32, 34, 46

CCC(O)N1CC=NC1=N < CCC(O)N(C#N)CC=N < CCC(O)N/C=C\N=C=N < CCC(O)NC/C=N\C#N < CCC(O)/N=C/CN=C=N
0, 87, 89, 90, 104

C1CC[C@H]2S[C@H]2C1 < SC1C=CCCC1 < CCC/C=C\C=S < C=CCC(S)C=C
0, 4, 72, 102

CCC1=NC(=O)NC1C < CC(N)C1=NC(=O)CC1 < CCC1=NC(=O)CC1N < C/C=C1\N=C(O)NC1C < C/C=C(\N=C=O)C(C)N < C=C[C@@]1([C@H](C)N)N=C1O
0, 46, 52, 57, 70, 271

COC1=C(N)C1Cl < CO/C([C]N)=C\Cl < CO[C]/C(N)=C/Cl
0, 8, 36

CC1(O)CCC(N)=C1Cl < C[C@@]1(O)CCC(=N)[C@H]1Cl < CC(=O)CCC(=N)CCl < CCC(=N)C(Cl)C(C)=O < CC(=O)CC/C(N)=C\Cl < CC[C@@]1(C)OC(=N)[C@H]1Cl
0, 5, 23, 39, 41, 66